Calculated reaction energies (electronic energies, gas phase; reactants and products apart; from a machine-learned potential, ±0.8 kcal/mol)

reaction, reaction energy (kcal/mol)
C=CCCF.N=COCC=O>>N=COCC(O)C/C=C\CF  -15.9
C=CCCF.N=COCC=O>>NC(C/C=C/CF)OCC=O  -12.8
C=CCCF.N=COCC=O>>N=COCCOC/C=C/CF  -4.8
C=CCCF.N=COCC=O>>O=CCOCNC/C=C/CF  -0.3
C=CCCF.N=COCC=O>>CC(CCF)/N=C/OCC=O  -22.8
C=CCCF.N=COCC=O>>C=CCCF.N=CO/C=C\O  +5.4